Easiest reactions found, calculated (gas phase, electronic energies; relative to separate molecules; products apart, ions in contact; machine-learned potential)

Start: CNC.CSCOP(=O)(O)O
- CSCOP(=O)(O)N(C)C.O: barrier 37.6 ± 0.8 kcal/mol, reaction energy +3.3 ± 0.8 kcal/mol
- CNCP(O)(O)(O)OCSC: barrier 73.1 ± 0.8 kcal/mol, reaction energy +23.3 ± 0.8 kcal/mol

Start: CBC.O=P(O)(O)OCCl
- CB(C)OP(=O)(O)OCCl.[H][H]: barrier 18.9 ± 0.7 kcal/mol, reaction energy -28.2 ± 0.7 kcal/mol
- C.CBOP(=O)(O)OCCl: barrier 21.4 ± 0.7 kcal/mol, reaction energy -31.9 ± 0.7 kcal/mol
- CB(C)Cl.COP(=O)(O)O: barrier 29.3 ± 0.7 kcal/mol, reaction energy -39.8 ± 0.7 kcal/mol
- C[B-](C)(OCCl)[P+](O)(O)O: barrier 68.2 ± 0.7 kcal/mol, reaction energy -13.1 ± 0.7 kcal/mol

Start: CBC.COP(=O)(O)O
- COP(=O)(O)OB(C)C.[H][H]: barrier 17.0 ± 0.6 kcal/mol, reaction energy -27.6 ± 0.6 kcal/mol
- C.CBOP(=O)(O)OC: barrier 20.7 ± 0.6 kcal/mol, reaction energy -31.7 ± 0.6 kcal/mol
- CB(C)O.CO[PH](=O)O: barrier 30.6 ± 0.6 kcal/mol, reaction energy -17.3 ± 0.6 kcal/mol
- COB(C)C.O=[PH](O)O: barrier 30.6 ± 0.7 kcal/mol, reaction energy -16.4 ± 0.6 kcal/mol

Start: C=[O+][O-].O=[N+]([O-])COP(=O)(O)O
- O=[N+]([O-])COP1(O)(O)OCOO1: barrier 1.0 ± 0.8 kcal/mol, reaction energy -34.8 ± 0.8 kcal/mol

Start: O=C(O)CCOP(=O)(O)O.O=CO
- O=COP(O)(O)(O)OCCC(=O)O: barrier 5.4 ± 0.9 kcal/mol, reaction energy +4.3 ± 0.9 kcal/mol
- O=C(O)CCOP(=O)(O)OC(O)O: barrier 16.1 ± 0.9 kcal/mol, reaction energy +1.7 ± 0.9 kcal/mol
- O=COP1(O)(O)OCCC(O)(O)O1: barrier 60.4 ± 0.9 kcal/mol, reaction energy +27.1 ± 0.9 kcal/mol
- O=C(O)CC(OP(=O)(O)O)C(O)O: barrier 83.6 ± 0.9 kcal/mol, reaction energy -4.5 ± 0.9 kcal/mol

Start: C#[N+][O-].O=P(O)(O)OCc1ccc(Cl)cc1
- O=P(O)(O)OCC1=CC=C(Cl)[C@H]2ON=C[C@@H]12: barrier 20.4 ± 1.1 kcal/mol, reaction energy -12.4 ± 1.1 kcal/mol
- OP1(O)(OCc2ccc(Cl)cc2)OC=NO1: barrier 26.7 ± 1.1 kcal/mol, reaction energy -24.6 ± 1.1 kcal/mol

Start: C#[N+][O-].C[Si](C)(C)COP(=O)(O)O
- C[Si](C)(C)COP(=O)(O)O/C=N\O: barrier 7.0 ± 0.9 kcal/mol, reaction energy -24.0 ± 0.9 kcal/mol

Start: C#[N+][O-].O=P(O)(O)OCCO
- O=P(O)(O/C=N\O)OCCO: barrier 10.8 ± 0.8 kcal/mol, reaction energy -19.8 ± 0.8 kcal/mol
- C#N.OCCOP1(O)(O)OO1: barrier 58.1 ± 0.8 kcal/mol, reaction energy +27.9 ± 0.9 kcal/mol

Start: C=CCCOP(=O)(O)O.c1ccoc1
- C=CCCOP(=O)(O)OC1C=CCO1: barrier 27.9 ± 1.0 kcal/mol, reaction energy 0.0 ± 1.0 kcal/mol
- C=CCCOP(=O)(O)OC1CC=CO1: barrier 31.4 ± 1.0 kcal/mol, reaction energy -0.8 ± 1.0 kcal/mol

Start: Br.COP(=O)(O)O
- CO[P+](O)(O)O.[Br-]: barrier -7.3 ± 0.5 kcal/mol, reaction energy -8.8 ± 0.5 kcal/mol
- CBr.O=P(O)(O)O: barrier 55.9 ± 0.5 kcal/mol, reaction energy -7.6 ± 0.5 kcal/mol

Start: Br.O=P(O)(O)OCB(O)O
- OB(O)CO[P+](O)(O)O.[Br-]: barrier -4.8 ± 0.7 kcal/mol, reaction energy -6.3 ± 0.7 kcal/mol

Start: Br.O=P(O)(O)OC[SiH3]
- O[P+](O)(O)OC[SiH3].[Br-]: barrier -5.9 ± 0.6 kcal/mol, reaction energy -12.8 ± 0.6 kcal/mol
- O=P(O)(O)OC[SiH2]Br.[H][H]: barrier 35.3 ± 0.6 kcal/mol, reaction energy -18.9 ± 0.6 kcal/mol